Isomers, calculated energies in eV (gas phase, electronic energies; best shapes found; machine-learned potential, ±0.03 eV)

CC(C=N)C(=S)C(N)=O  0.00
C[C@H]1C(=S)C(=N)O[C@H]1N  0.14
C[C@H]1C=N[C@](N)(O)C1=S  0.31
CC1=C(C(=N)O)SNC1  0.42
CC(C=N)C(=S)C(=N)O  0.60
CC(C=N)C1=C(O)NS1  1.47
C[C@H](C=N)[C@]1(S)NC1=O  1.60
C[C@H]1C2=C(O)N[C@H]1NS2  2.29

C/C(=N\C#N)C(F)Br  0.00
C/C(=N\Br)C(F)C#N  0.64
C/C(=C\F)N(Br)C#N  1.42